Easiest calculated reactions found for ClCCCl, by partner (electronic energies, gas phase; relative to the pair in contact; products in contact; machine-learned potential, ±0.02 eV)

| partner | products | barrier (eV) | reaction energy (eV) |
|---|---|---|---|
| fluoride | C=CCl.F.[Cl-] | 0.21 | -1.23 |
| methanethiolate | CSCCCl.[Cl-] | 0.49 | -1.37 |
| acetaldehyde enolate | C=COCCCl.[Cl-] | 0.62 | -0.98 |
| azide ion | [Cl-].[N-]=[N+]=NCCCl | 0.81 | -0.49 |
| bromide | ClCCBr.[Cl-] | 0.94 | 0.27 |
| methoxymethyl cation | C[O+](CCl)CCCl | 1.73 | -0.03 |